Computed reactions and barriers (gas phase, electronic energies; products apart)

C/C(=C(\CS)[CH2:2][O:1]C)[SH:3]>>CC(C(CS)=[CH2:2])=[S:3].C[OH:1]
broken O1–C2, S3–H4; formed O1–H4
activation energy 29 ± 1 kcal/mol, ΔE 10 ± 1 kcal/mol

COC/C(CS)=[C:1](/[CH3:2])[SH:3]>>COCC(CS)=[C:1]=[S:3].[CH4:2]
broken C1–C2, S3–H4; formed C2–H4
activation energy 99 ± 1 kcal/mol, ΔE 22 ± 1 kcal/mol

C=C(C)[C:1]#C[O:2][CH2:3][CH3:4]>>C=C(C)[CH:1]=C=[O:2].[CH2:3]=[CH2:4]
broken O2–C3, C4–H5; formed C1–H5
activation energy 33 ± 1 kcal/mol, ΔE -12 ± 1 kcal/mol

C=C(C)[C:1]#C[O:2][CH2:3]C>>C=C(C)[C:1](=C=[O:2])[CH2:3]C
broken O2–C3; formed C1–C3
activation energy 55 ± 2 kcal/mol, ΔE -39 ± 1 kcal/mol

CC(C#[C:2]O[CH2:3]C)=[CH2:1]>>CC(=C=[C:2]1O[CH:3]1C)[CH3:1]
broken C3–H4; formed C1–H4, C2–C3
activation energy 75 ± 1 kcal/mol, ΔE 3 ± 1 kcal/mol